Calculated relative energies of isomers, eV (gas phase, no zero-point energy; best shapes found; from a machine-learned potential)

N=CCc1ccc(Cl)cc1 < C/N=C/c1ccc(Cl)cc1 < C=NCc1ccc(Cl)cc1 < Clc1ccc(C2CN2)cc1 < N=C/C=C1/C=CC(Cl)=CC1 < C=[NH+][CH-]c1ccc(Cl)cc1 < C=N/C=C1/C=CC(Cl)=CC1 < ClC1=CC[C@@]2(C=C1)[C@@H]1CN12 < ClC12C=CC(=CCN1)C=C2
0.00, 0.05 ± 0.03, 0.38 ± 0.03, 0.66 ± 0.03, 1.17 ± 0.03, 1.39 ± 0.03, 1.40 ± 0.03, 2.76 ± 0.03, 3.19 ± 0.03

CC(=N)C(F)F < N/C=C/C(F)F < FC1(F)CCN1 < NCC=C(F)F < F[C@@H]1CN[C@H]1F < FC(F)C1CN1 < F[C@@H]1CN[C@@H]1F < [CH2-]/[NH+]=C/C(F)F < [CH2-]/[NH+]=C\C(F)F < F/C=C/CNF < FC(F)[C-]1C[NH2+]1 < F[C-](F)C1C[NH2+]1
0.00, 0.10 ± 0.02, 0.22 ± 0.02, 0.59 ± 0.02, 0.77 ± 0.02, 0.81 ± 0.02, 0.84 ± 0.02, 1.69 ± 0.02, 1.72 ± 0.02, 2.63 ± 0.02, 2.78 ± 0.02, 3.79 ± 0.02

N=CCCl < N/C=C/Cl < C/N=C/Cl < C=NCCl < ClC1CN1 < C=CNCl < C=[NH+][CH-]Cl
0.00, 0.11 ± 0.01, 0.15 ± 0.01, 0.21 ± 0.01, 0.72 ± 0.01, 1.23 ± 0.01, 1.63 ± 0.01

C=C(N)COC < CO/C=C/CN < C/N=C/COC < NCC1COC1 < C=NCCOC < CN1CC1CO < COCC1CN1 < C=[NH+][CH-]COC
0.00, 0.16 ± 0.02, 0.31 ± 0.02, 0.36 ± 0.02, 0.39 ± 0.02, 0.44 ± 0.02, 0.76 ± 0.02, 1.63 ± 0.02

CC1C(=O)CCP1C < CC1=C(O)CCP1C < CC1C(O)=CCP1C < CCP(C)CC=C=O < C=PCC/C(O)=C/C
0.00, 0.35 ± 0.02, 0.45 ± 0.02, 1.09 ± 0.02, 1.54 ± 0.02

Cc1ccoc1C < C=C=C(C)/C=C/O < CC1=C(C)C1C=O < C=C1[C@@H]2[C@H](O)[C@@]12C < CC1=C(C)C1=CO
0.00, 1.71 ± 0.01, 1.90 ± 0.01, 2.58 ± 0.02, 2.74 ± 0.01

CC1=NC=NCCN1N < C[C@@]12N=CNC[C@@H]1N2N < CC1N=CN=CCN1N < C=C1[N-]C=NCC[NH+]1N
0.00, 0.49 ± 0.03, 0.58 ± 0.03, 1.66 ± 0.03

NOC1=NCOCC1 < NOC1=CCOCN1 < C=N/C(=C\CO)ON
0.00, 0.55 ± 0.02, 1.09 ± 0.02

CC(CC(=N)N)C(C)(C)C < CC(C=C(N)N)C(C)(C)C < CC(/C=C(/[NH-])[NH3+])C(C)(C)C
0.00, 0.34 ± 0.03, 2.29 ± 0.03

C=C(C)C1CNCCN1C < C=C(C)C(=C)N(C)CCN < CC1=C(N(C)CCN)CC1
0.00, 0.40 ± 0.03, 0.69 ± 0.03